Partners for COC(=O)OCCC#N: lowest calculated barriers found (gas phase, no zero-point energy; reactants and products apart; closed-shell steps only; ±0.8 kcal/mol)

| partner | products | barrier (kcal/mol) | reaction energy (kcal/mol) |
|---|---|---|---|
| 1-methoxybutadiene | CO[C@@H]1C=CC[C@@](OC)(OCCC#N)O1 | 38.2 | -4.4 |
| boron trifluoride | COC(=O)OB(F)F.N#CCCF | 54.8 | +14.5 |
| phosphaethene | COC(=O)OCC=C=NPC | 27.9 | -10.6 |
| hydrogen bromide | COC(=O)OCCC(=N)Br | 29.9 | -4.9 |
| pyridine | COC(=O)OCCC1=N[C@@H]2C=C[C@H]1C=N2 | 41.6 | +15.7 |
| hydrogen peroxide | COC(=O)OO.N#CCCO | 45.2 | +0.7 |